Ring opening, calculated barrier (gas phase, electronic energies; closed-shell steps only; from a machine-learned potential)

(barrier; kcal/mol)
B/C=N/C1=NN(CC)O1>>B/C=N/C(=O)/N=N/CC  15 ± 1
FC#CC1=C2SC2N1>>N=C(C#CF)C1=CS1  16 ± 1
C=C/C(C)=N/C1=CC1>>C=C[C]/N=C(\C)C=C  22 ± 1
C#CC1(Cl)C=CO1>>C#C/C(Cl)=C\C=O  22 ± 1
OC1=C(Br)OCC=C1>>C=C/C=C(/O)C(=O)Br  22 ± 1
B/C=N/C1=NN(CC)O1>>BC=NC#[N+]N([O-])CC  23 ± 1
CCN1SC1C#COCF>>CCN([S-])C=C=C=[O+]CF  28 ± 1
CNBSC1C=C(C)N1>>CNBS/C=C/C(C)=N  29 ± 1
N#CC(=C=S)C1C=CC1>>C=C/C=C/C(=C=S)C#N  30 ± 1
NC(Br)C1=CCN1>>C=CC(=N)C(N)Br  30 ± 1
CCC1(C)SC=C1C>>CC/C(C)=C(\C)C=S  31 ± 1
CC1=C2N[C@@H]2CC[C@@H]1C>>CC1=[C-][NH+]=CCCC1C  38 ± 1
CC1(C)CNC=C1OCF>>C=[NH+][CH-]C(OCF)=C(C)C  74 ± 2
CC1(C)CNN=C1CO>>C=[NH+][N-]C(CO)=C(C)C  75 ± 1